Isomers, calculated energies in kcal/mol (gas phase, electronic energies; best shapes found; machine-learned potential, ±0.6 kcal/mol)

isomer,energy
CN1C(=O)CCC1O,0
C/N=C/CCC(=O)O,10
CN/C=C/CC(=O)O,15
C/N=C/CC=C(O)O,32
CN1CCCC(=O)O1,43